Calculated start, saddle point and product (gas phase, no zero-point energy; from a machine-learned potential, ±1.5 kJ/mol)

CC(=O)[C@@]1(CO)C[C@H]1C → C=CC/C(CO)=C(/C)O

21
reactant, positions in Å
C -0.5 -2.2 -0.9
C -0.1 -1.3 0.3
O 0.3 -1.8 1.3
C -0.3 0.2 0.1
C -1.3 0.6 -0.9
O -1.5 2.0 -1.0
C -0.2 1.0 1.4
C 0.9 1.0 0.3
C 2.3 0.5 0.6
H 0.1 -1.9 -1.8
H -0.2 -3.2 -0.7
H -1.5 -2.1 -1.2
H -2.3 0.1 -0.8
H -1.0 0.3 -1.9
H -2.0 2.3 -0.3
H -0.8 1.9 1.5
H 0.1 0.4 2.3
H 0.9 1.9 -0.3
H 2.9 1.2 1.0
H 2.2 -0.4 1.2
H 2.7 0.1 -0.4

21
transition state, 161 kJ/mol above the reactant
C 1.1 -1.3 -1.7
C 0.3 -0.1 -1.2
O -0.7 0.3 -1.9
C 0.5 0.4 0.1
C 1.6 -0.2 1.0
O 1.3 -0.1 2.4
C -0.4 1.4 0.6
C -1.4 0.4 0.9
C -2.5 0.2 -0.0
H 0.7 -2.2 -1.4
H 2.1 -1.2 -1.4
H 1.0 -1.3 -2.8
H 2.5 0.2 0.7
H 1.6 -1.3 0.8
H 1.7 0.8 2.7
H -0.7 2.2 -0.1
H -0.0 1.9 1.5
H -1.2 -0.3 1.7
H -2.9 1.1 -0.4
H -1.7 0.1 -1.1
H -3.1 -0.7 0.1

21
product, 32 kJ/mol relative to the reactant
C 1.2 -1.6 -1.8
C 0.3 -0.6 -1.1
O -0.8 -0.4 -1.8
C 0.6 0.2 -0.0
C 1.8 0.0 0.8
O 1.5 -0.5 2.1
C -0.4 1.2 0.5
C -1.7 0.5 1.0
C -2.9 0.8 0.5
H 0.7 -2.5 -1.8
H 2.2 -1.7 -1.3
H 1.4 -1.2 -2.8
H 2.3 1.0 0.9
H 2.5 -0.7 0.4
H 1.5 0.3 2.7
H -0.7 1.9 -0.3
H 0.0 1.7 1.3
H -1.6 -0.2 1.7
H -3.0 1.6 -0.2
H -1.5 -0.0 -1.3
H -3.8 0.4 0.9

Bond lengths, start to saddle to product (Å; atoms in order): C4-C8 1.53, 2.04, 2.52; C9-H20 1.09, 1.32, 2.42; O3-H20 2.39, 1.26, 0.96